Computed reactant, transition state and product (gas phase, electronic energies; ±3 kJ/mol)

C[C@@H](SNO)[C@](O)(F)S → CC(SNO)C(F)=S.O (loss of water)

Reactant (Å):
C 1.48 0.58 0.06
C 0.18 -0.02 -0.42
S -0.82 -0.68 0.96
N -0.05 -2.20 1.10
O 1.00 -2.21 2.08
C -0.68 0.95 -1.23
O -1.64 0.24 -1.89
F 0.15 1.57 -2.14
S -1.37 2.36 -0.29
H 2.08 0.92 -0.78
H 2.04 -0.17 0.61
H 1.29 1.43 0.72
H 0.35 -0.88 -1.07
H -0.75 -2.85 1.42
H 0.65 -1.73 2.84
H -2.24 0.87 -2.31
H -2.27 1.61 0.36

Transition state (Å), 175 kJ/mol above it:
C 1.51 0.56 0.04
C 0.14 0.02 -0.33
S -0.74 -0.67 1.11
N 0.09 -2.17 1.15
O 1.20 -2.17 2.05
C -0.72 1.10 -0.93
O -2.01 0.47 -1.50
F -0.10 1.57 -2.06
S -1.47 2.31 0.10
H 2.03 0.93 -0.84
H 2.10 -0.23 0.50
H 1.40 1.38 0.76
H 0.23 -0.80 -1.04
H -0.57 -2.85 1.51
H 0.91 -1.68 2.83
H -2.03 0.70 -2.44
H -2.51 1.30 -0.88

Product (Å), at 33 kJ/mol:
C 1.78 0.41 0.07
C 0.30 0.39 -0.31
S -0.75 -0.23 1.04
N -0.11 -1.82 1.09
O 0.86 -2.00 2.13
C -0.18 1.75 -0.69
O -2.33 -0.33 -1.92
F 0.40 2.13 -1.83
S -1.19 2.71 0.09
H 2.38 0.75 -0.77
H 2.10 -0.59 0.36
H 1.94 1.08 0.92
H 0.14 -0.27 -1.16
H -0.88 -2.45 1.30
H 0.50 -1.57 2.91
H -3.10 0.15 -2.23
H -2.42 -0.34 -0.96

Changing bonds at start, saddle and product (Å; atoms numbered as listed): C6–O7 1.37, 1.55, 3.24; S9–H17 1.34, 1.75, 3.46; O7–H17 2.72, 1.15, 0.96